Calculated reactions and barriers (gas phase, no zero-point energy; products apart; ±0.03 eV)

CCS[C:1]1([SH:2])C[SiH2]C[O:3]1 → CCS[C:1](C[SiH2]C[OH:3])=[S:2] (rearrangement): broken C1–O3, S2–H4; formed O3–H4; energy change -0.18 eV   activation energy 1.49 eV

CC[S:1][C:2]1([SH:3])C[SiH2]CO1 → C1O[C:2](=[S:3])C[SiH2]1.CC[SH:1] (fragmentation): broken S1–C2, S3–H4; formed S1–H4; energy change 0.46 eV   activation energy 1.57 eV

CCS[C:1]1([SH:2])OC[SiH2][CH2:3]1 → CCS[C:1]1=[CH:3][SiH2]CO1.[SH2:2] (loss of hydrogen sulfide): broken C1–S2, C3–H4; formed S2–H4; energy change 0.54 eV   activation energy 1.76 eV

---

CN([C:1]#[O+])[B-:2](F)(F)[F:3] → CN([C:1](=O)[F:3])[B:2](F)F ([1,3] shift of a group): broken B2–F3; formed C1–F3; energy change 0.15 eV   activation energy 0.85 eV

[O+]#C[N:2]([CH3:1])[B-:3](F)(F)[F:4] → O=C=[N:2][B:3](F)F.[CH3:1][F:4] (loss of fluoromethane): broken C1–N2, B3–F4; formed C1–F4; energy change 0.99 eV   activation energy 3.02 eV

F[B-](F)(F)[N:2](C#[O+:3])[CH3:1] → F[B-](F)(F)[N:2]=C=[O+:3][CH3:1] ([1,3] shift of a group): broken C1–N2; formed C1–O3; energy change 1.11 eV   activation energy 3.55 eV

F[B-](F)(F)N([CH3:1])[C:2]#[O+:3] → F[B-](F)(F)[N+]1=[C:2]([OH:3])[CH2:1]1 (rearrangement): broken C1–H4; formed C1–C2, O3–H4; energy change 1.55 eV   activation energy 4.42 eV